Isomers by computed energy, kJ/mol (electronic energies, gas phase; best shapes found; ±1.8 kJ/mol)

CB(C)NCO < CBNC(C)O < C[BH-](C)/[NH+]=C/O
0, 19, 134